Computed barriers for different R in [R]C1=CC1 with ammonium (hydrogen transfer between molecules) (electronic energies, gas phase; relative to the pair in contact; lowest routes found)

R = mercapto: SC1=CC1.[NH4+] → N.[SH+]=C1CC1

barrier, kJ/mol
COC1=CC1.[NH4+] → C[O+]=C1CC1.N: 11 ± 2
Nc1ccc(C2=CC2)cc1.[NH4+] → N.[NH2+]=C1C=CC(=C2CC2)C=C1: 23 ± 3
C1=C(c2cccs2)C1.[NH4+] → C1=CC(=C2CC2)[S+]=C1.N: 28 ± 3
SC1=CC1.[NH4+] → N.[SH+]=C1CC1: 29 ± 2
Clc1ccc(C2=CC2)cc1.[NH4+] → Clc1ccc([C+]2CC2)cc1.N: 43 ± 3
C1=C(c2ccco2)C1.[NH4+] → C1=CC(=C2CC2)[O+]=C1.N: 44 ± 3
CP(C)C1=CC1.[NH4+] → CP(C)[C+]1CC1.N: 60 ± 2